Computed reactions, easiest found (electronic energies, gas phase; relative to separate molecules; products apart, ions in contact; closed-shell steps only; machine-learned potential)

Start: CP(C)C#CCCO
  C=C=CP(C)C.C=O   activation energy 48.4 ± 0.6 kcal/mol, energy change 24.0 ± 0.6 kcal/mol
  C=CC#CP(C)C.O   activation energy 66.5 ± 0.6 kcal/mol, energy change 11.3 ± 0.6 kcal/mol
  CP(C)/C=C1\CCO1   activation energy 79.0 ± 0.6 kcal/mol, energy change -3.8 ± 0.6 kcal/mol
  C.CP=C=C=CCO   activation energy 89.2 ± 0.6 kcal/mol, energy change 31.2 ± 0.6 kcal/mol
  C=O.CC#CP(C)C   activation energy 93.9 ± 0.6 kcal/mol, energy change 19.1 ± 0.6 kcal/mol


Start: CS/C=N/SSSN
  C/[S+]=C\N=S=S.N[S-]   activation energy 38.6 ± 2.1 kcal/mol, energy change 32.9 ± 2.1 kcal/mol
  CSC1NSSSN1   activation energy 51.4 ± 0.6 kcal/mol, energy change 1.3 ± 0.6 kcal/mol
  CN(C=S)SSSN   activation energy 61.0 ± 0.6 kcal/mol, energy change -3.4 ± 0.6 kcal/mol
  CS/C=N/SS.N=S   activation energy 65.2 ± 0.6 kcal/mol, energy change 50.8 ± 2.1 kcal/mol


Start: CCOC(=C=C=NC)C=O
  C=C.CN=C=CC(=O)C=O   activation energy 46.3 ± 0.7 kcal/mol, energy change -2.8 ± 0.7 kcal/mol
  C/N=C/C#CC=O.CC=O   activation energy 52.1 ± 0.7 kcal/mol, energy change 10.3 ± 0.7 kcal/mol
  C=C.CN=C=C=C(O)C=O   activation energy 66.4 ± 0.7 kcal/mol, energy change 20.1 ± 0.7 kcal/mol
  C=[N+]=C=C/C(=C\[O-])OCC   activation energy 67.5 ± 0.7 kcal/mol, energy change 13.6 ± 0.7 kcal/mol
  CCOC(=C=O)C#CNC   activation energy 79.8 ± 0.7 kcal/mol, energy change 14.7 ± 0.7 kcal/mol


Start: CC1(C)SC/C1=C\Cl
  CC1CSC/C1=C\Cl   activation energy 76.2 ± 0.6 kcal/mol, energy change -13.4 ± 0.6 kcal/mol
  CC1(C)C=C(Cl)CS1   activation energy 89.3 ± 0.6 kcal/mol, energy change -16.4 ± 0.6 kcal/mol


Start: CC(O)N(C#CO)CN
  CC=O.NCN=C=CO   activation energy 33.9 ± 0.7 kcal/mol, energy change 0.2 ± 0.7 kcal/mol
  C=N.CC(O)N=C=CO   activation energy 38.0 ± 0.7 kcal/mol, energy change 7.3 ± 0.7 kcal/mol
  CC=O.NCNC#CO   activation energy 45.5 ± 0.6 kcal/mol, energy change 14.6 ± 0.6 kcal/mol
  NCN1[C][C@H](O)C[C@H]1O   activation energy 52.0 ± 0.7 kcal/mol, energy change -14.5 ± 0.7 kcal/mol
  CC(O)[N+](=C=C[O-])CN   activation energy 57.5 ± 0.6 kcal/mol, energy change -9.5 ± 0.6 kcal/mol


Start: CC[C@H](O)OC(=O)[C@@H](C)F
  CC(F)C(=O)O.CCC=O   activation energy 21.5 ± 0.7 kcal/mol, energy change 13.8 ± 0.7 kcal/mol
  C=CC(=O)OC(O)CC.F   activation energy 64.0 ± 0.7 kcal/mol, energy change 11.4 ± 0.7 kcal/mol
  CCC(O)O/C(O)=C(/C)F   activation energy 80.6 ± 0.7 kcal/mol, energy change 29.0 ± 0.7 kcal/mol


Start: COC(C)SC.O=C(Cl)NO
  CS[C@H](C)OC[C@@](O)(Cl)NO   activation energy 81.9 ± 0.8 kcal/mol, energy change -1.3 ± 0.8 kcal/mol
  CO[C@H](C)SC[C@@](O)(Cl)NO   activation energy 85.5 ± 0.8 kcal/mol, energy change -4.5 ± 0.8 kcal/mol


Start: CCC#CC(=O)C(C)O
  CC=O.CCC=C=C=O   activation energy 48.8 ± 0.4 kcal/mol, energy change 21.7 ± 0.4 kcal/mol
  CCC#C[C@]1(O)O[C@@H]1C   activation energy 54.8 ± 0.4 kcal/mol, energy change 20.8 ± 0.4 kcal/mol
  C#CCC.CC=O.[C-]#[O+]   activation energy 58.1 ± 0.4 kcal/mol, energy change 22.0 ± 0.4 kcal/mol
  C=CO.CCC=C=C=O   activation energy 58.4 ± 0.4 kcal/mol, energy change 31.0 ± 0.4 kcal/mol
  CCC1=CC(=O)C(C)O1   activation energy 79.3 ± 0.4 kcal/mol, energy change -35.1 ± 0.4 kcal/mol